Addition, calculated barrier and reaction energy (electronic energies, gas phase; relative to separate molecules; closed-shell steps only)

(barrier, reaction energy; kcal/mol)
- COC1=NC1=O.S=C1C=CCO1 → CO[C@@]1([C@@H]2C=COC2=S)NC1=O: 31.5 ± 0.8, -14.4 ± 0.8
- C#C[SiH3].CCOC1C=N1 → C=C([SiH3])C1N=C1OCC: 34.9 ± 0.6, -38.0 ± 0.6
- C#CC(S)NC.CC(S)C#CS → CNC(S)/C=C/C(S)=C=C(C)S: 32.8 ± 0.8, -46.4 ± 0.8
- C#C[SiH3].CCOC1C=N1 → C=C([SiH3])N1C=C1OCC: 47.5 ± 0.7, 5.7 ± 0.6
- C=C/N=N/N.CCN=S → C=CNN(N)S/N=C/C: 24.3 ± 2.1, -15.1 ± 2.1
- CNCC(C)N.O=C=S → CC(N)CN(C)C(O)=S: 40.3 ± 0.6, -5.2 ± 0.6
- CCC1=COC1.S=C1C[C-]2[S+]3OC123 → C/C=C1\COC1C1(S)C[C-]2[S+]3OC231: 26.3 ± 0.9, -25.1 ± 0.9
- C=NCCS.O=CC/C=C/O → O/C=C/C=C\OCNCCS: 27.4 ± 0.8, -9.3 ± 0.8
- C1CN2OC2N1.C=C(F)CS → C[C@@](F)(CS)N1CCN2O[C@H]21: 52.6 ± 0.8, -26.5 ± 0.8
- C=C1CSN1C.CC(N)CSO → C[C@@H](CSO)NC[C@H]1CSN1C: 64.6 ± 0.8, -13.0 ± 0.8
- CC1=C(CCl)C1.NN1COCS1 → C[C@@H]1C[C@@]1(CCl)NN1COCS1: 71.0 ± 0.9, -42.4 ± 0.8
- CC1=C(C)C1=S.NC(N)CC=S → CC1=C([S-])[C@@]1(C)[NH2+][C@@H](N)CC=S: 8.0 ± 0.8, 3.9 ± 0.8
- B[C@@]12CC[C@@H]1C2.C=CN(C)PF → C[C@H](B[C@@]12CC[C@@H]1C2)N(C)PF: 9.0 ± 0.8, -26.9 ± 0.8
- C=C(O)NCC.CC(Cl)=C=N → CC/N=C(/O)CC(=N)C(C)Cl: 35.0 ± 0.8, -47.9 ± 0.8